Lowest calculated barriers found (gas phase, electronic energies; products apart; from a machine-learned potential, ±0.03 eV)

{
  "reactant": "C[C@H]1CCCC(=O)[C@@H]1Br",
  "reactions_ev": [
    {
      "product": "Br.CC1=CC(=O)CCC1",
      "barrier": 2.33,
      "reaction_energy": 0.51,
      "type": "loss of hydrogen bromide"
    },
    {
      "product": "C=CCCC/C(O)=C\\Br",
      "barrier": 2.9,
      "reaction_energy": 1.52
    },
    {
      "product": "C[C@H]1CCC=C(O)[C@@H]1Br",
      "barrier": 3.03,
      "reaction_energy": 0.28,
      "type": "[1,3] hydrogen shift"
    },
    {
      "product": "CC1CCCC(O)=C1Br",
      "barrier": 3.12,
      "reaction_energy": 0.2,
      "type": "[1,3] hydrogen shift"
    },
    {
      "product": "C=CC[C@H](C)[C@@H](Br)C=O",
      "barrier": 3.67,
      "reaction_energy": 1.14
    }
  ]
}